Calculated reactions, lowest barriers found (gas phase, electronic energies; reactants and products apart; closed-shell steps only)

From C=C1C2=C[C@@H](C)[C@@H](C)[C@@H]12
* C=CC(C)C1C(=C)C1=C, energy change -6.4 ± 0.4 kcal/mol; Ea = 64.0 ± 0.4 kcal/mol

From C=C(C)[SiH](S)CCl
* C=C(C)[SiH](Cl)CS, energy change -14.1 ± 0.5 kcal/mol; Ea = 40.8 ± 0.5 kcal/mol
* C=CC.S=[SiH]CCl, energy change +28.8 ± 0.5 kcal/mol; Ea = 48.5 ± 0.5 kcal/mol
* CC1(C)S[SiH]1CCl, energy change +5.7 ± 0.5 kcal/mol; Ea = 49.2 ± 0.5 kcal/mol
* C=C(C)[Si](=C)S.Cl, energy change +36.0 ± 0.5 kcal/mol; Ea = 80.4 ± 2.1 kcal/mol

From C[C@@]12C=NS[C@@H]1/C(=C/N)C2=O
* Cc1cnsc1.NC=C=C=O, energy change +16.5 ± 0.8 kcal/mol; Ea = 53.0 ± 0.8 kcal/mol
* C[C@@]12C=NS[C@@H]1[C@@H](C=N)C2=O, energy change +6.6 ± 0.8 kcal/mol; Ea = 62.2 ± 0.8 kcal/mol
* CC(C#N)(C=S)C(=O)/C=C\N, energy change -6.0 ± 0.8 kcal/mol; Ea = 99.1 ± 0.9 kcal/mol
* CC1=C=NSC1/C(C=O)=C/N, energy change +58.9 ± 2.1 kcal/mol; Ea = 109.8 ± 4.5 kcal/mol

From C[C@@H]1C=C2C(=O)C[C@@H]21
* C/C=C\C1=CCC1=O, energy change -32.9 ± 0.3 kcal/mol; Ea = 27.8 ± 0.4 kcal/mol

From C/C(S)=C\C#N.CSC(C)[SiH3]
* CS[C@@H](C)[SiH2]N=C=C[C@@H](C)S, energy change -18.6 ± 0.8 kcal/mol; Ea = 45.5 ± 0.8 kcal/mol
* CS[C@@H](C)[SiH2][C@](C)(S)C=C=N, energy change 0.0 ± 0.8 kcal/mol; Ea = 61.5 ± 0.8 kcal/mol

From C=COC(C)(C)/C=N/C
* CC(C)=CN(C)CC=O, energy change -3.5 ± 0.6 kcal/mol; Ea = 38.0 ± 0.7 kcal/mol
* C=C(C)/C=N/C.CC=O, energy change +3.4 ± 0.6 kcal/mol; Ea = 43.7 ± 0.7 kcal/mol

From COC(=O)CS.S=NC#CS
* COC(=O)CSSN=C=CS, energy change -52.3 ± 2.1 kcal/mol; Ea = 4.7 ± 2.1 kcal/mol
* COC1(CS)OSN=C=C1S, energy change +4.1 ± 2.1 kcal/mol; Ea = 23.7 ± 2.1 kcal/mol
* COC(=O)CSN(S)C#CS, energy change -18.8 ± 2.1 kcal/mol; Ea = 29.3 ± 2.1 kcal/mol
* COC(S)=C=NSC(=O)CS, energy change -23.8 ± 2.1 kcal/mol; Ea = 32.5 ± 2.2 kcal/mol

From CO/C=C/C(C)=C(\N)Cl
* CO/C=C/C(C)=C=N.Cl, energy change +25.7 ± 0.6 kcal/mol; Ea = 42.1 ± 0.6 kcal/mol
* CO[C@@H]1C=C(C)[C@@]1(N)Cl, energy change +9.4 ± 0.6 kcal/mol; Ea = 42.7 ± 0.6 kcal/mol
* CO[C@@H]1C[C@]1(C)C(=N)Cl, energy change +6.1 ± 0.6 kcal/mol; Ea = 63.5 ± 0.6 kcal/mol
* COC/C=C(\C)C(=N)Cl, energy change +1.5 ± 0.6 kcal/mol; Ea = 65.4 ± 0.7 kcal/mol

From C/N=C(/NCN)SC
* C=N.CNC(=N)SC, energy change +20.2 ± 0.6 kcal/mol; Ea = 35.0 ± 0.6 kcal/mol
* CN/C(=N\CN)SC, energy change +3.5 ± 0.6 kcal/mol; Ea = 50.9 ± 0.6 kcal/mol
* CN=C=NCN.CS, energy change +25.2 ± 0.6 kcal/mol; Ea = 55.9 ± 0.6 kcal/mol
* CSC(=N)N(C)CN, energy change -0.9 ± 0.6 kcal/mol; Ea = 58.5 ± 0.6 kcal/mol
* C/N=C(/N)SC.C=N, energy change +20.9 ± 0.6 kcal/mol; Ea = 68.9 ± 0.6 kcal/mol
* C.C=NC(=S)NCN, energy change +8.3 ± 0.6 kcal/mol; Ea = 70.3 ± 0.6 kcal/mol

From N=C1O[C@@H](Br)CC[C@H]1S
* [NH2+]=C1O[C@@H](Br)CC[C@H]1[S-], energy change +16.5 ± 0.6 kcal/mol; Ea = 17.0 ± 0.6 kcal/mol
* N=COC(Br)CCC=S, energy change +20.4 ± 0.6 kcal/mol; Ea = 91.3 ± 0.7 kcal/mol
* N#COC(Br)CCCS, energy change +22.9 ± 0.6 kcal/mol; Ea = 101.7 ± 0.6 kcal/mol

From BC1=C(F)C(C)([SiH3])C1
* BC(=C)/C(F)=C(/C)[SiH3], energy change -3.8 ± 0.6 kcal/mol; Ea = 29.9 ± 0.6 kcal/mol
* B[C@@H]1C[C@@]2(C)[SiH2][C@@]12F, energy change +19.0 ± 0.6 kcal/mol; Ea = 59.0 ± 0.6 kcal/mol

From N[C@@H](S)[C@@H](Cl)S/N=C(\Cl)C=O
* Cl.O=CC1=NS[C@H](Cl)[C@H](S)N1, energy change -8.0 ± 0.8 kcal/mol; Ea = 23.1 ± 0.8 kcal/mol
* N=CC(Cl)S/N=C(\Cl)C=O.S, energy change +18.9 ± 0.8 kcal/mol; Ea = 47.3 ± 0.8 kcal/mol
* N[C@@H](S)[C@@H](Cl)SN[C]Cl.[C-]#[O+], energy change +38.4 ± 0.8 kcal/mol; Ea = 66.6 ± 0.8 kcal/mol